Lowest calculated barriers found (electronic energies, gas phase; products apart; ±0.6 kcal/mol)

Reactions of C=CCCCC(Cl)Br

| product | reaction energy (kcal/mol) | barrier (kcal/mol) |
|---|---|---|
| Br.C=CCC/C=C/Cl | 18.8 | 54.3 |
| C=CC.C=CC(Cl)Br | 25.1 | 58.9 |
| C=CCC/C=C/Br.Cl | 17.4 | 60.9 |
| C=CCCC(Cl)CBr | -3.6 | 75.8 |
| C[C@H]1CCC[C@]1(Cl)Br | -17.7 | 79.4 |
| C[C@H]1CC[C@@H]1[C@@H](Cl)Br | -0.5 | 92.7 |
| ClC1(Br)CCCCC1 | -25.4 | 94.6 |